Isomers by computed energy, eV (gas phase, electronic energies; best shapes found; ±0.03 eV)

isomer,energy
CC[C@@H]1O[C@@H](C)NC1=O,0.00
C=CNC(=O)C(O)CC,0.44
C/C=N/C(=O)C(O)CC,0.63
C/C=N/C(O)=C(\O)CC,1.13

isomer,energy
C=CCCC1COC(=S)C1=S,0.00
C=C[C@@H]1C[C@@H](CO)C(=S)C1=S,0.08
C=C[C@@H]1C[C@H]2CO[C@]1(S)C2=S,0.18
C=C[C@@H]1C[C@H](C=S)COC1=S,0.22

isomer,energy
C=C(O)C1(CC(N)=S)CC1,0.00
C=C1O[C@@](N)(S)[C@H]2C[C@@]12C,0.11
C=C(OC(N)=S)C1(C)CC1,0.20
C=C(OC(=N)S)C1(C)CC1,0.74

isomer,energy
CCC#C/C(N)=C\C=O,0.00
CCC#CC1(N)C=CO1,1.40
CC=C=C1[C@@H]2CO[C@]12N,2.16